Calculated barriers (gas phase, electronic energies; relative to separate molecules; machine-learned potential, ±0.03 eV)

reaction, barrier (eV)
Cl/C(Br)=C1\CP1.N=C(O)C(=N)F>>Cl/C(Br)=C1\CP1.N=C(F)C(N)=O  1.22
Cl/C(Br)=C1\CP1.N=C(O)C(=N)F>>N=C(O)[C@H](F)N[C@@](Cl)(Br)C1=PC1  1.70
Cl/C(Br)=C1\CP1.N=C(O)C(=N)F>>N=C(F)[C@H](O)N[C@](Cl)(Br)C1=CP1  2.10
CC(C)/C(N)=C(/N)OCS>>C=S.CC(C)C(N)C(N)=O  0.90
CC(C)/C(N)=C(/N)OCS>>CC(C)C(N)=C=N.OCS  2.91
CC(C)/C(N)=C(/N)OCS>>CC(C)C(=N)C(=N)OCS.[H][H]  3.21
C#CC(O)CS.OC[SiH]1CC1>>OC[Si]1(/C=C\C(O)CS)CC1  1.82
C#CC(O)CS.OC[SiH]1CC1>>OC[Si]1(/C=C/C(O)CS)CC1  1.94
C#CC(O)CS.OC[SiH]1CC1>>C=C(OC[SiH]1CC1)C(O)CS  2.09